Lowest calculated barriers found (gas phase, no zero-point energy; products apart; closed-shell steps only; ±3 kJ/mol)

reaction, barrier, reaction energy (kJ/mol)
CN(C)C(O)=S >> CN(C)C(=O)S  110  -3
CN(C)C(O)=S >> CNC.O=C=S  163  20
CN(C)C(O)=S >> C/N=C(\O)SC  306  47
CN(C)C(O)=S >> CN=C=S.CO  381  109
C=CCCP[C@@]1(C)C[C@@H]1OC >> CO[C@H]1C[C@]1(C)P1CCCC1  233  -94
C=CCCP[C@@]1(C)C[C@@H]1OC >> C=CCCP/C(C)=C(\C)OC  291  -43
C=CCCP[C@@]1(C)C[C@@H]1OC >> C=CCCPC(C)C(=C)OC  295  -48
C=CCCP[C@@]1(C)C[C@@H]1OC >> CO[C@H]1[C@@H]2CCCCP[C@@]21C  423  -79
CN(CN)CCO >> C=N.CNCCO  201  80
CN(CN)CCO >> C=CN(C)CN.O  292  24
CN(CN)CCO >> CN1CCNC1.O  354  8
CN(CN)CCO >> C=O.CN(C)CN  387  83
O=C(F)[C@@H]1O[C@H]1[C@@H](O)Cl >> Cl.O=C[C@@H]1O[C@H]1C(=O)F  168  49
O=C(F)[C@@H]1O[C@H]1[C@@H](O)Cl >> Cl.O=C(F)C1O/C1=C/O  272  137
O=C(F)[C@@H]1O[C@H]1[C@@H](O)Cl >> F.O=C=C1O[C@H]1[C@@H](O)Cl  292  219
O=C(F)[C@@H]1O[C@H]1[C@@H](O)Cl >> O=C(F)C(O)/C=C(\O)Cl  298  -65
O=C(F)[C@@H]1O[C@H]1[C@@H](O)Cl >> O/C(F)=C1/O[C@H]1[C@@H](O)Cl  342  157